[1,5] hydrogen shift, calculated (gas phase, no zero-point energy; closed-shell steps only; ±0.6 kcal/mol)

(barrier, reaction energy; kcal/mol)
C/C=C/C1=C(N)CNN1 → CC/C=C1/NNCC1=N: 33.3, 1.2
CC1=CC(C)=C(S)CNC1 → CC1=CNCC(S)C(C)=C1: 34.6, -7.1
CC1=CC(C)=C(S)CNC1 → CC1=CC(C)CNCC1=S: 59.4, 0.1
N=C/C=C\C#CN → N=C=C=CCC=N: 69.3, 7.1
C=C[C-](C=C)O[SiH3] → C=C/C(=C\C)O[SiH2-]: 55.6, 0.6
COC(=O)c1ncoc1C → C=C1OCN=C1C(=O)OC: 94.7, 22.2
CCC(=S)/C=C\O → CC/C(S)=C/C=O: 6.2, 2.7
CC1(N)CO/C1=N\S → CC1([NH3+])CO/C1=N\[S-]: 61.3, 53.9
CSCO/C(O)=C(\O)C=N → CSCOC(=O)/C(O)=C/N: 73.3, -22.4
N=Cc1ccc(N)cc1 → N=CC1C=CC(=N)C=C1: 110.2, 31.3